Computed reactions, easiest found (gas phase, no zero-point energy; relative to separate molecules; products apart, ions in contact; closed-shell steps only; machine-learned potential)

# CC[C@@H]1OC(=O)[C@H](C)O1
- CC1OC1=O.CCC=O: barrier 56.2 ± 0.4 kcal/mol, reaction energy 46.7 ± 0.4 kcal/mol
- C/C=C\OC(C)C(=O)O: barrier 58.2 ± 0.4 kcal/mol, reaction energy 15.3 ± 0.4 kcal/mol
- C/C=C/OC(C)C(=O)O: barrier 58.9 ± 0.4 kcal/mol, reaction energy 14.3 ± 0.4 kcal/mol
- CCC(=O)OC(C)C=O: barrier 71.7 ± 0.4 kcal/mol, reaction energy 5.1 ± 0.4 kcal/mol
- C=CC(=O)OC(O)CC: barrier 74.2 ± 0.4 kcal/mol, reaction energy 7.2 ± 0.4 kcal/mol
- C[C@@H]1O[C@@H]2CC[C@@]1(O)O2: barrier 91.8 ± 0.4 kcal/mol, reaction energy 13.3 ± 0.4 kcal/mol
# C=NN=C1CC1.NC(O)C#CS
- C=N[NH+]=C1CC1.NC(O)C#C[S-]: barrier -1.6 ± 0.8 kcal/mol, reaction energy -2.3 ± 0.8 kcal/mol
- OC(C#CS)NC/N=N/C1CC1: barrier 55.9 ± 0.9 kcal/mol, reaction energy -29.6 ± 0.8 kcal/mol
# NCNCC1=CCC1N
- C=C/C(=C\N)CNCN: barrier 40.5 ± 0.6 kcal/mol, reaction energy -12.7 ± 0.6 kcal/mol
- C=N.NCC1=CCC1N: barrier 57.3 ± 0.6 kcal/mol, reaction energy 18.4 ± 0.6 kcal/mol
- C=NCC1=CCC1N.N: barrier 58.6 ± 0.6 kcal/mol, reaction energy 12.3 ± 0.6 kcal/mol
- C=C1C=CC1N.NCN: barrier 76.2 ± 0.7 kcal/mol, reaction energy 17.6 ± 0.6 kcal/mol
- NCNC[C@@]12CC[C@@H]1N2: barrier 80.8 ± 0.7 kcal/mol, reaction energy 7.3 ± 0.6 kcal/mol
# C#C/C(=N\CN)OC
- C=C=C(/N=C/N)OC: barrier 38.7 ± 0.6 kcal/mol, reaction energy -4.4 ± 0.6 kcal/mol
# O/C=C(\Cl)C(O)=S
- O=C(S)/C(Cl)=C/O: barrier 28.8 ± 0.5 kcal/mol, reaction energy -1.7 ± 0.5 kcal/mol
- OC1=C(Cl)C(O)S1: barrier 30.8 ± 0.5 kcal/mol, reaction energy 18.4 ± 0.5 kcal/mol
- O/C=C\Cl.O=C=S: barrier 64.2 ± 0.5 kcal/mol, reaction energy -5.6 ± 0.5 kcal/mol
- O=C/C(Cl)=C(\O)S: barrier 69.8 ± 0.6 kcal/mol, reaction energy 0.5 ± 0.5 kcal/mol
# C/C=C(\Cl)C(C)OC
- C/C=C(\Cl)CC.C=O: barrier 48.7 ± 0.6 kcal/mol, reaction energy 10.8 ± 0.6 kcal/mol
- C/C=C(/Cl)CC.C=O: barrier 51.5 ± 0.6 kcal/mol, reaction energy 12.3 ± 0.6 kcal/mol
- CC=C=C(C)OC.Cl: barrier 71.8 ± 0.6 kcal/mol, reaction energy 28.5 ± 0.6 kcal/mol
- C=C/C(Cl)=C/C.CO: barrier 82.7 ± 0.6 kcal/mol, reaction energy 16.2 ± 0.6 kcal/mol